Loss of water: 19 computed examples (gas phase, no zero-point energy; products apart, ions in contact; closed-shell steps only)

barrier, reaction energy in kcal/mol
CPOC(Br)(CO)CNN → C/P=[O+]/[C-](CBr)CNN.O: 75.5 ± 0.7, 38.9 ± 2.1
C=CC[OH+]CO → C=CC[O+]=C.O: 27.3 ± 0.2, 4.8 ± 0.2
C[C@@H](O)[C@@H](P)CP → C/C=C(\P)CP.O: 66.3 ± 0.5, 10.8 ± 0.5
C[C@@H](CO)[C@@]1(Br)CCNOC1 → C=C(C)C1(Br)CCNOC1.O: 68.9 ± 0.8, 8.7 ± 0.8
C[C@@]1(O)CN[C@@H]1O → CC1=CNC1O.O: 79.9 ± 0.5, 20.1 ± 0.5
CC(C)/C=C(\NCP)C(O)S → CC(C)/C=C(/C=S)NCP.O: 42.3 ± 0.8, 8.1 ± 0.8
N=C/C=C/C(N)(O)CCO → N=C/C=C/C(=N)CCO.O: 56.3 ± 0.7, 7.3 ± 0.7
CCC(CO)N[SiH3] → C=C(CC)N[SiH3].O: 76.9 ± 0.5, 5.0 ± 0.5
C=C(O)CCC(C)(O)CC → C=C=CCC(C)(O)CC.O: 88.9 ± 0.4, 28.8 ± 0.4
C=C(O)/C(CC)=C(\C)F → C=C=C(CC)C(=C)F.O: 73.0 ± 0.6, 28.9 ± 0.6
C[C@@H](O)[C@@H](P)CP → C=CC(P)CP.O: 68.8 ± 0.5, 14.3 ± 0.5
C=C(CC)P(C)O → C=PC(=C)CC.O: 63.4 ± 0.5, 34.3 ± 0.5
CON(C(Cl)Cl)C(C)(O)O → CON(C(C)=O)C(Cl)Cl.O: 48.1 ± 0.7, 2.8 ± 0.7
C=C(C(N)NO)C(C)(C)Cl → C=C(C(=N)N)C(C)(C)Cl.O: 63.9 ± 0.7, -37.8 ± 0.7
CC(C)(O)C1CCO1 → CC(C)=C1CCO1.O: 75.9 ± 0.3, 12.1 ± 0.3
C[C@@]1(O)CN[C@@H]1O → CC1(O)C=NC1.O: 63.4 ± 0.5, 17.5 ± 0.5
O=C1CCC=CC1O → O.O=C1C=CC=CC1: 66.0 ± 0.3, 7.0 ± 0.3
CN[C@@H](O)[C@@](C)(C=O)ON → C/N=C/C(C)(C=O)ON.O: 62.7 ± 0.7, 14.8 ± 0.7
O=N[C@@]1(C=S)CO[C@@H](O)C1 → O.O=NC1(C=S)C=COC1: 69.0 ± 0.7, 17.5 ± 0.7